Loss of methanol, calculated reaction energy and barrier (gas phase, no zero-point energy; products apart; closed-shell steps only; machine-learned potential)

reaction energy, barrier in kcal/mol
COC(C)COB(C)O>>C/C=C\OB(C)O.CO  +16.5 ± 0.6  73.5 ± 0.6
COCC[SiH2]S(C)(=O)=O>>C=C[SiH2]S(C)(=O)=O.CO  +19.6 ± 0.7  59.3 ± 0.6
COC1(C(=S)Br)N=NCC1=S>>CO.S=C(Br)C1=NN=CC1=S  +12.7 ± 0.8  56.3 ± 0.8
CO[C@@H](C[Si@@H](C)S)[C@@H]1CO1>>CO.C[SiH](S)C/C=C1\CO1  +26.8 ± 0.7  83.0 ± 0.7
C=C(C)[C@@H](CF)[C@](C)(Cl)OC>>C=C(C)/C(CF)=C(\C)Cl.CO  +18.7 ± 0.8  73.4 ± 0.8
CNCC(NC)OC>>C/N=C/CNC.CO  +15.5 ± 0.6  49.5 ± 0.6
OCCC[SiH2]C1CCC1>>C=C[SiH2]C1CCC1.CO  +26.1 ± 0.6  86.4 ± 0.6
COCC[SiH2]Oc1ccccc1>>C=C[SiH2]Oc1ccccc1.CO  +18.1 ± 0.8  64.6 ± 0.8
CC/C(F)=C/C(C#N)OC>>C/C=C(F)\C=C\C#N.CO  +10.1 ± 0.7  80.3 ± 0.7
C=C(C)[C@@H](CF)[C@](C)(Cl)OC>>C=C(C)C(CF)C(=C)Cl.CO  +21.0 ± 0.8  74.3 ± 0.8
C=CC(C)(C)OC>>C=C=C(C)C.CO  +27.2 ± 0.3  76.5 ± 0.3
COCC[SiH2]CF>>C=C[SiH2]CF.CO  +18.3 ± 0.5  65.5 ± 0.5